Calculated reaction energies (gas phase, no zero-point energy; products apart; closed-shell steps only; ±0.5 kcal/mol)

Reactions of CC1COCP1O

| product | reaction energy (kcal/mol) |
|---|---|
| C=CCOCPO | 26.5 |
| CC1=PCOC1.O | 30.4 |
| CCCOCP=O | 18.8 |
| C=C(C)P(O)CO | 9.5 |

* * *

Reactions of CCC(C)BOC

| product | reaction energy (kcal/mol) |
|---|---|
| BOC.C/C=C/C | 29.6 |
| BOC.C=CCC | 32.0 |
| B=O.C.C/C=C/C | 16.0 |

* * *

Reactions of O=C1CSC(=O)CO1

| product | reaction energy (kcal/mol) |
|---|---|
| O=C1COC(O)=CS1 | 17.2 |
| O=C1CSC(O)=CO1 | 15.1 |
| O=CCOC(=O)C=S | 26.9 |
| O=C=CSC(=O)CO | 25.2 |
| O=CCSC(=O)C=O | 20.3 |
| O=C=COC(=O)CS | 32.2 |